Addition, calculated (electronic energies, gas phase; relative to separate molecules; closed-shell steps only; machine-learned potential)

(reaction energy, barrier; kcal/mol)
- NC1=CNC1O.S=C=C=C1CC1 → N[C@@]1(C(=C=S)C2CC2)C=N[C@H]1O: -50.3 ± 0.8, 5.8 ± 0.9
- C=NNCCF.ClC1=C=NCN1 → C=NN[C@@H](CF)[C@]1(Cl)C=NCN1: -80.6 ± 0.8, 20.3 ± 2.2
- C=CC1CC1=N.S=C=C1NC1S → C[C@@H](C(=S)C1=N[C@@H]1S)[C@@H]1CC1=N: -40.2 ± 0.8, 24.5 ± 0.8
- COC(S)N=S.O=C(F)F → CO/C(S)=N/SC(O)(F)F: -38.5 ± 2.1, 26.8 ± 2.1
- C=C(S)N=N.CN/C=C(/N)S → CN[C@@H](C(=N)S)[C@@](C)(S)N=N: -24.6 ± 0.8, 27.4 ± 0.8
- C=C=CPC.N=C(F)C#CS → CPC#CC/C(=C/S)C(=N)F: -44.4 ± 0.8, 28.1 ± 0.8
- C=CCBr.CC/N=C/ON → C/C=N/[C@@H](ON)[C@@H](C)CBr: -25.4 ± 0.7, 32.2 ± 0.7
- CC1(S)C=CN1.O=C(F)C1CN1 → C[C@@]1(S)N=C[C@H]1[C@@](O)(F)[C@H]1CN1: -10.9 ± 0.8, 33.7 ± 0.8
- C=CCCF.CP1CC=CC1 → C[C@@H](CCF)[C@H]1C=CP(C)C1: -23.3 ± 0.8, 36.5 ± 0.8
- C1=CC2=C(CS2)O1.CCC(S)OC → CC[C@@H](OC)S[C@]12CSC1=CCO2: -14.3 ± 0.9, 37.2 ± 0.9
- C=CCCF.CP1CC=CC1 → CP1CCC(C/C=C\CF)C1: -20.2 ± 0.8, 40.3 ± 0.8
- C1=NSCC1.Cc1cc(=S)n(Br)s1 → CC1(N2C=CCS2)CC(=S)N(Br)S1: -1.8 ± 0.9, 43.2 ± 0.9
- C#C[SiH3].OC1(OCl)CC1 → [SiH3]/C=C/OC1(OCl)CC1: -25.0 ± 0.6, 52.0 ± 0.6
- C#CSCPO.C[C@@]12NS[C@@H]1N2 → C[C@@]12NS[C@@H]1N2C[C]SCPO: +8.7 ± 0.8, 53.5 ± 2.2
- C/N=C\CO.CC#CCC#N → CC#CC[C]NC/N=C\CO: +26.5 ± 0.8, 84.2 ± 2.1